Easiest reactions found, calculated (gas phase, no zero-point energy; relative to separate molecules; closed-shell steps only; machine-learned potential)

{"reactant": "C=C(S)C1=NC1.CC#CCC", "reactions_ev": [{"product": "CCC1=C(C)CC(S)=C2CN12", "reaction_energy": -1.77, "barrier": 1.22, "error": 0.03, "type": "[4+2] cycloaddition"}, {"product": "C=C=C(CC)C1(C(=C)S)CN1", "reaction_energy": -1.14, "barrier": 1.23, "error": 0.03, "type": "addition"}, {"product": "C=C(S)C1CN1C(C)=C=CC", "reaction_energy": -0.97, "barrier": 1.39, "error": 0.04, "type": "addition"}, {"product": "C=C=C(CC)C(C)(S)C1=NC1", "reaction_energy": -0.79, "barrier": 1.69, "error": 0.03, "type": "addition"}]}

{"reactant": "CP[C@H]1CC(C)(C)[C@H]1CCl", "reactions_ev": [{"product": "C/P=C/C(CCl)C(C)(C)C", "reaction_energy": -0.05, "barrier": 3.0, "error": 0.09}]}

{"reactant": "CCN/C(C)=N\\C(Br)=N\\O", "reactions_ev": [{"product": "CC/N=C(C)\\N=C(\\Br)NO", "reaction_energy": 0.58, "barrier": 2.0, "error": 0.03, "type": "[1,5] hydrogen shift"}, {"product": "CCN(O)/C(Br)=N\\C(C)=N", "reaction_energy": 0.31, "barrier": 3.16, "error": 0.03, "type": "[1,5] shift of a group"}]}